Lowest calculated barriers found (gas phase, electronic energies; reactants and products apart; machine-learned potential)

Start: CC1=C=N/C(=C(\C)O)CC1S

| product | reaction energy (kJ/mol) | barrier (kJ/mol) |
|---|---|---|
| C/C(O)=C1/C[C@H]([S-])[C@@H](C)C#[N+]1 | 38 ± 9 | 170 ± 3 |
| C[C@H](O)[C-]1C[C@H]2S[C@@]2(C)C#[N+]1 | 37 ± 3 | 197 ± 3 |
| C=C(O)C1=NC=C(C)C(S)C1 | -195 ± 3 | 257 ± 3 |

* * *

Start: C=C1CN1CC(=S)C(C)N=O

| product | reaction energy (kJ/mol) | barrier (kJ/mol) |
|---|---|---|
| CC1=[N+](/C=C(/[S-])C(C)N=O)C1 | 58 ± 3 | 200 ± 3 |
| C=C(S)C(C)N=O.C=C1C=N1 | 116 ± 3 | 209 ± 3 |
| C=CC/N=C/C(=S)C(C)N=O | -106 ± 3 | 248 ± 3 |
| C=C/C=N/CC(=S)C(C)N=O | -113 ± 3 | 272 ± 3 |
| C#CCNCC(=S)C(C)N=O | -16 ± 3 | 353 ± 3 |

* * *

Start: CC(OF)C1(C)SS1

| product | reaction energy (kJ/mol) | barrier (kJ/mol) |
|---|---|---|
| CC([O-])C1(C)S[S+]1F | 2 ± 9 | 125 ± 9 |
| CC(=O)C1(C)SS1.F | -321 ± 2 | 172 ± 3 |
| COC(F)C1(C)SS1 | -294 ± 2 | 193 ± 3 |
| CC(F)OC1(C)SS1 | -310 ± 2 | 199 ± 2 |

* * *

Start: O/C(Br)=C(/F)C#CBr

| product | reaction energy (kJ/mol) | barrier (kJ/mol) |
|---|---|---|
| O=C(Br)C(F)=C=CBr | -87 ± 2 | 137 ± 3 |
| Br.O=C=C(F)C#CBr | 89 ± 2 | 230 ± 2 |
| O=C(Br)C(F)C#CBr | -57 ± 2 | 286 ± 2 |
| OC(Br)=C=C=C(F)Br | 28 ± 2 | 332 ± 2 |

* * *

Start: FC(F)C1=CO1.O/C=C/CBr

| product | reaction energy (kJ/mol) | barrier (kJ/mol) |
|---|---|---|
| O=CC(/C=C(\O)C(F)F)CBr | -433 ± 3 | -17 ± 9 |
| O/C(=C\O/C=C/CBr)C(F)F | -354 ± 3 | -14 ± 9 |

* * *

Start: C=C=C(N=C)C(=O)O

| product | reaction energy (kJ/mol) | barrier (kJ/mol) |
|---|---|---|
| C=C=C1NCOC1=O | -16 ± 2 | 150 ± 2 |
| C=NC#CC.O=C=O | -20 ± 2 | 184 ± 2 |
| C#N.CC#CC(=O)O | 12 ± 2 | 196 ± 2 |
| C=C=C=NC.O=C=O | 4 ± 3 | 266 ± 3 |
| C=C=CN=C.O=C=O | -21 ± 2 | 293 ± 2 |
| C=C1C2=NCOC12O | 287 ± 2 | 301 ± 2 |

* * *

Start: CNC(C)(C)C(N)(F)F

| product | reaction energy (kJ/mol) | barrier (kJ/mol) |
|---|---|---|
| CNC(C)(C)C(=N)F.F | 68 ± 3 | 216 ± 3 |
| C=C(C)C(N)(F)F.CN | 96 ± 3 | 302 ± 3 |
| CNC(C)C.N=C(F)F | 120 ± 3 | 447 ± 3 |
| C.C/N=C(/C)C(N)(F)F | 88 ± 3 | 460 ± 3 |

* * *

Start: C=C(O)C(=C=O)CCl

| product | reaction energy (kJ/mol) | barrier (kJ/mol) |
|---|---|---|
| O=C1CC(O)=C1CCl | -24 ± 2 | 93 ± 2 |
| CC(=O)C(=C=O)CCl | -63 ± 2 | 220 ± 2 |
| C=C=O.O=C=CCCl | 81 ± 2 | 248 ± 2 |
| C=C=O.OC#CCCl | 214 ± 2 | 269 ± 2 |